[3,3] sigmatropic shift: 12 computed examples (gas phase, electronic energies; machine-learned potential)

barrier, reaction energy in kJ/mol
C/C=C(\F)C(Cl)O/N=C/C | C[C@@H](N=O)[C@@H](C)/C(F)=C/Cl | 184 ± 3 | +45 ± 3
C=CN(N)C(C)C#CC | CC=C=C(C)C/C=N/N | 134 ± 3 | -48 ± 3
C=C=C(OC=C)C(C)OC | COC(C)C#CCCC=O | 136 ± 2 | -78 ± 2
C#CC(=O)C(C)(O)C#CCl | CC(O)=C=C(Cl)C=C=C=O | 132 ± 3 | -57 ± 3
CC(C)=C=CN/C=C(\C)N | C#CC(C)(C)C(C)(N)C=N | 167 ± 3 | -9 ± 3
C#CC#C[C@@](C)(S)[C@H](N)N=N | C#CC(=C=C(C)S)N/N=C/N | 142 ± 3 | -24 ± 3
N#CC1=NC1(F)N=C=C=O | N#CC(=O)C1(C#N)N=C1F | 40 ± 3 | -153 ± 3
C=CN(N)C(C)C#CC | CC=C=C(C)C/C=N\N | 155 ± 3 | -48 ± 3
C/C=C(\F)C(Cl)O/N=C/C | C[C@@H](N=O)[C@@H](C)/C(F)=C\Cl | 191 ± 3 | +48 ± 3
C=C=NC1CCCC1=C | N#CCCC1=CCCC1 | 87 ± 3 | -135 ± 3
C=C(C)C(C)OC=O | C/C=C(\C)COC=O | 179 ± 1 | +6 ± 1
C=COO/C(C=O)=N/CO | O=CCN(CO)C(=O)C=O | 55 ± 3 | -375 ± 3